[R]COOC(C)=O (loss of acetic acid): computed barriers against R (gas phase, no zero-point energy; products apart; lowest routes found; machine-learned potential)

R = propynyl: CC#CCOOC(C)=O → CC#CC=O.CC(=O)O

| R | barrier (kcal/mol) | reaction energy (kcal/mol) |
|---|---|---|
| trimethylsilyl | 25.8 ± 0.7 | -47.8 ± 0.7 |
| dihydroxyboryl | 30.1 ± 0.6 | -51.5 ± 0.6 |
| dimethylphosphino | 30.4 ± 0.7 | -53.0 ± 0.6 |
| methylsulfonyl | 31.4 ± 0.7 | -51.0 ± 0.7 |
| chloro | 32.9 ± 0.5 | -61.1 ± 0.5 |
| methoxycarbonyl | 33.0 ± 0.4 | -52.9 ± 0.4 |
| 4-pyridyl | 33.9 ± 0.8 | -57.0 ± 0.8 |
| fluoro | 33.9 ± 0.5 | -65.5 ± 0.5 |
| carbamoyl | 34.2 ± 0.6 | -51.3 ± 0.6 |
| propynyl | 34.2 ± 0.4 | -55.8 ± 0.4 |
| 4-methylphenyl | 34.4 ± 0.5 | -59.0 ± 0.5 |
| mercapto | 34.5 ± 0.5 | -61.4 ± 0.5 |
| isopropenyl | 34.7 ± 0.4 | -59.5 ± 0.4 |
| trifluoromethyl | 34.8 ± 0.7 | -50.4 ± 0.7 |
| cyano | 34.8 ± 0.6 | -50.2 ± 0.6 |
| cyanomethyl | 34.9 ± 0.6 | -52.4 ± 0.6 |
| 4-(trifluoromethyl)phenyl | 35.0 ± 1.1 | -57.7 ± 1.1 |
| ethynyl | 35.0 ± 0.3 | -55.0 ± 0.3 |
| 4-nitrophenyl | 35.0 ± 1.1 | -56.9 ± 1.1 |
| 4-cyanophenyl | 35.1 ± 1.0 | -57.4 ± 1.0 |
| 2-thienyl | 35.1 ± 0.8 | -59.7 ± 0.8 |
| isopropyl | 35.2 ± 0.4 | -55.3 ± 0.4 |
| methoxymethyl | 35.4 ± 0.4 | -55.0 ± 0.4 |
| phenoxy | 35.4 ± 0.5 | -67.4 ± 0.5 |
| oxiranyl | 35.6 ± 0.4 | -55.9 ± 0.4 |
| ethyl | 35.9 ± 0.3 | -55.8 ± 0.3 |
| 4-methoxyphenyl | 36.3 ± 0.6 | -59.6 ± 0.6 |
| propargyl | 36.6 ± 0.4 | -54.4 ± 0.4 |
| 2-furyl | 36.9 ± 0.5 | -58.0 ± 0.4 |
| 2-hydroxyethyl | 37.0 ± 0.4 | -56.8 ± 0.4 |
| 4-aminophenyl | 37.0 ± 0.9 | -60.1 ± 0.9 |
| hydroxymethyl | 37.5 ± 0.3 | -55.1 ± 0.3 |